Calculated start, saddle point and product (gas phase, electronic energies; machine-learned potential, ±3 kJ/mol)

C[C@@H](Cl)[C@](C)(CO)/N=C/N → C[C@@H](Cl)[C@](C)(CO)NC=N ([1,3] hydrogen shift)

Reactant (Å):
C 0.465 2.258 0.590
C -0.608 1.190 0.591
Cl -1.862 1.647 -0.625
C -0.107 -0.241 0.306
C -1.260 -1.233 0.435
C 0.969 -0.599 1.346
O 0.552 -0.424 2.691
N 0.609 -0.256 -0.960
C 0.066 -0.770 -1.986
N 0.728 -0.845 -3.183
H 0.008 3.238 0.708
H 1.147 2.099 1.422
H 1.024 2.233 -0.342
H -1.134 1.183 1.542
H -1.670 -1.190 1.445
H -2.078 -1.010 -0.246
H -0.907 -2.249 0.245
H 1.831 0.043 1.197
H 1.287 -1.628 1.157
H -0.011 -1.160 2.933
H -0.924 -1.224 -2.005
H 0.165 -0.919 -4.011
H 1.541 -0.260 -3.263

Transition state (Å), 196 kJ/mol above it:
C 0.314 2.253 0.475
C -0.674 1.119 0.634
Cl -2.119 1.491 -0.386
C -0.119 -0.276 0.280
C -1.188 -1.352 0.457
C 1.058 -0.583 1.221
O 0.731 -0.463 2.593
N 0.466 -0.296 -1.044
C -0.143 -0.490 -2.199
N 0.794 -0.862 -3.048
H -0.178 3.203 0.665
H 1.129 2.142 1.189
H 0.723 2.260 -0.534
H -1.056 1.085 1.651
H -1.608 -1.321 1.464
H -2.010 -1.211 -0.240
H -0.748 -2.334 0.284
H 1.867 0.117 1.029
H 1.423 -1.584 0.981
H 0.232 -1.236 2.857
H -1.199 -0.360 -2.403
H 0.674 -0.759 -4.045
H 1.467 -0.659 -1.889

Product (Å), at +11 kJ/mol:
C 0.486 2.182 0.462
C -0.580 1.110 0.523
Cl -1.882 1.542 -0.644
C -0.073 -0.321 0.237
C -1.203 -1.331 0.399
C 1.035 -0.665 1.249
O 0.686 -0.381 2.590
N 0.566 -0.453 -1.057
C -0.085 -0.631 -2.250
N 0.503 -0.375 -3.354
H 0.040 3.159 0.626
H 1.231 2.015 1.239
H 0.972 2.193 -0.513
H -1.060 1.114 1.498
H -1.550 -1.320 1.434
H -2.060 -1.095 -0.225
H -0.847 -2.330 0.154
H 1.922 -0.069 1.034
H 1.300 -1.715 1.112
H 0.175 -1.113 2.936
H -1.090 -1.033 -2.163
H -0.101 -0.620 -4.130
H 1.450 0.020 -1.170

Changing bonds at start, saddle and product (Å; atoms numbered as listed): N10–H23 1.01, 1.36, 2.41; N8–H23 2.48, 1.36, 1.01